Calculated reactions, lowest barriers found (gas phase, electronic energies; reactants and products apart; ±0.8 kcal/mol)

product, barrier, reaction energy (kcal/mol)

Start: C=N/C(S)=C\C.NC12CP13=C2C3
C=N/C(S)=C\C.N=C1CP2CC12	-7	-38
C=C[C@@](S)(N=C)[C@]1(N)CP2C[C@H]21	17	-49